Easiest reactions found, calculated (gas phase, electronic energies; reactants and products apart; ±0.8 kcal/mol)

reactant: CSC1COC1.NCOC(N)=O
product: CSC1COC1.N=C=O.NCO
barrier: 48.6 kcal/mol
reaction energy: 25.9 kcal/mol

reactant: CSC1COC1.NCOC(N)=O
product: COC[CH-][S+](C)OC(=N)OCN
barrier: 68.6 kcal/mol
reaction energy: 39.0 kcal/mol

reactant: CSC1COC1.NCOC(N)=O
product: CS[C@@H]1CO[C@H]1[C@](N)(O)OCN
barrier: 75.5 kcal/mol
reaction energy: 7.6 kcal/mol